Calculated reaction path (gas phase, no zero-point energy; from a machine-learned potential, ±0.6 kcal/mol)

N#C[C@@H]1OCC[C@H](O)S1 → N#CC(S)OCCC=O

Start (Å)
N 0.835 -2.274 -1.912
C 0.078 -1.860 -1.142
C -0.910 -1.367 -0.159
O -1.547 -0.208 -0.592
C -0.668 0.909 -0.752
C -0.093 1.371 0.572
C 0.780 0.310 1.217
O 1.902 0.135 0.389
S -0.159 -1.224 1.498
H -1.679 -2.129 -0.050
H 0.133 0.651 -1.449
H -1.285 1.685 -1.196
H 0.523 2.254 0.397
H -0.898 1.638 1.256
H 1.069 0.614 2.226
H 2.344 -0.684 0.629

Saddle point (Å), 51.5 kcal/mol above the start
N 0.811 -2.222 -2.125
C 0.107 -1.901 -1.264
C -0.800 -1.474 -0.186
O -1.424 -0.257 -0.475
C -0.573 0.847 -0.749
C -0.078 1.526 0.522
C 0.915 0.697 1.260
O 1.922 0.197 0.638
S 0.076 -1.534 1.434
H -1.607 -2.198 -0.115
H 0.271 0.538 -1.369
H -1.190 1.541 -1.312
H 0.445 2.444 0.235
H -0.912 1.790 1.169
H 0.932 0.773 2.347
H 1.528 -0.945 0.923

Product (Å), 13.8 kcal/mol from the start
N 0.426 -2.401 -2.345
C -0.186 -2.053 -1.428
C -0.957 -1.567 -0.271
O -1.367 -0.246 -0.439
C -0.340 0.726 -0.651
C -0.072 1.552 0.601
C 1.265 1.326 1.252
O 2.130 0.604 0.821
S -0.061 -1.948 1.271
H -1.874 -2.149 -0.201
H 0.580 0.250 -0.996
H -0.710 1.362 -1.452
H -0.126 2.622 0.384
H -0.847 1.363 1.348
H 1.430 1.895 2.184
H 1.136 -1.517 0.853

Bond lengths, start to saddle to product (Å; atoms in order): C7-S9 1.82, 2.39, 3.53; O8-H16 0.96, 1.24, 2.34; S9-H16 2.70, 1.65, 1.34